Calculated reaction energies (electronic energies, gas phase; relative to separate molecules; products apart, ions in contact; closed-shell steps only)

Start: C=CC(C)OCC=O
1. C/C=C/C.O=CC=O; energy change 0.35 ± 0.01 eV
2. C/C=C\C.O=CC=O; energy change 0.40 ± 0.01 eV
3. C[C@@H]1OC=CO[C@H]1C; energy change -0.54 ± 0.02 eV
4. CC1=CCC(O)CO1; energy change -0.91 ± 0.01 eV
5. CC1=CCOCCO1; energy change -0.17 ± 0.01 eV
6. CC1CCC(=O)CO1; energy change -1.17 ± 0.01 eV
7. C=CC(C)O/C=C/O; energy change 0.47 ± 0.01 eV

---

Start: C=C1C(=N)P1N.CC(=S)/C=N/Cl
1. C=C(P=[NH2+])C(=N)N(Cl)/C=C(\C)[S-]; energy change -0.64 ± 0.09 eV

---

Start: COCC(C=O)(CO)NN
1. COCC(=N)CO.NC=O; energy change -1.07 ± 0.03 eV
2. C=O.COC/C(CO)=N\N; energy change 0.85 ± 0.03 eV
3. CO/C=C(\C=O)CO.NN; energy change 0.66 ± 0.03 eV
4. C=O.COC/C(=C/O)NN; energy change 1.30 ± 0.03 eV

---

Start: N/N=C\CC1=CSC1
1. C=C(C=S)C/C=N\N; energy change -0.09 ± 0.02 eV
2. NN[C]CC1=CSC1; energy change 1.74 ± 0.02 eV

---

Start: C[B-]12[SH+]C1CC(C)(O)C2N
1. C[C@@H]1C[C@@](C)(O)[C@H](N)B1S; energy change -0.75 ± 0.03 eV
2. CB1SCC[C@@](C)(O)[C@@H]1N; energy change -1.14 ± 0.03 eV
3. CC(=O)C(N)[B-]1(C)[SH+]C1C; energy change -0.09 ± 0.03 eV
4. C.C[B-]12[SH+]C1CC(=O)C2N; energy change 0.28 ± 0.03 eV

---

Start: C1=C2NOC2=CS1.O=CCC(O)F
1. O[C@@H](F)C[C@H](O)[C@H]1SC=C2ON=C21; energy change -0.49 ± 0.04 eV
2. O=CC[C@@H](F)O[C@]12CSC=C1NO2; energy change -0.39 ± 0.04 eV
3. O=CC[C@@H](F)O[C@H]1SCC2=C1NO2; energy change 0.02 ± 0.04 eV

---

Start: CCSC(=S)OC#CC=O
1. C=C.O=CC#COC(=S)S; energy change 1.29 ± 0.03 eV
2. CCS[C]OC(S)=C=C=O; energy change 0.99 ± 0.03 eV

---

Start: C=C=C(F)P(CC)CCC
1. C=C/C(F)=P/CC.C=CC; energy change 0.46 ± 0.03 eV
2. C=C.C=C/C(F)=P/CCC; energy change 0.54 ± 0.03 eV
3. CC#CF.CC/C=P\CC; energy change 1.81 ± 0.03 eV
4. C=C/C(F)=P\CC.C=CC; energy change 0.54 ± 0.03 eV

---

Start: N=C1CC(F)O1.O=C1NC1C=S
1. [NH2+]=C1CC(F)O1.[O-]C1=NC1C=S; energy change 0.48 ± 0.04 eV

---

Start: CCC(C)(N)OPN
1. C=C(N)CC.NPO; energy change 0.75 ± 0.02 eV
2. CCC(C)=N.NPO; energy change 0.57 ± 0.02 eV
3. C/C=C(\C)N.NPO; energy change 0.76 ± 0.02 eV
4. CCC(C)(N)O.N=P; energy change 1.96 ± 0.02 eV
5. C=C(CC)OPN.N; energy change 0.91 ± 0.02 eV
6. C.CCC(=N)OPN; energy change 0.43 ± 0.02 eV
7. CC.CC(=N)OPN; energy change 0.51 ± 0.02 eV

---

Start: C/[O+]=C(\C)CC(=O)O
1. C=C(CC(O)=[OH+])OC; energy change 0.28 ± 0.01 eV
2. COC(C)(O)CC#[O+]; energy change 0.84 ± 0.01 eV
3. C=C(O)/[O+]=C(\C)OC; energy change 0.76 ± 0.01 eV
4. C[O+]=C(C)C.O=C=O; energy change -0.66 ± 0.01 eV
5. CO[C@@H](C)[C@@H]1OC1=[OH+]; energy change 2.28 ± 0.01 eV
6. CO[C]CC(=[OH+])OC; energy change 2.78 ± 0.01 eV

---

Start: CS/C(S)=C\Cl.NC1CCS1
1. CS[C@@](S)(CCl)N[C@H]1CCS1; energy change -0.84 ± 0.03 eV